Computed reactions, easiest found (gas phase, electronic energies; reactants and products apart; closed-shell steps only; from a machine-learned potential)

# CC1=C(CS)CCCC1

| product | barrier (eV) | reaction energy (eV) | kind |
|---|---|---|---|
| C=C1CCCCC1=C.S | 2.29 ± 0.03 | 0.94 ± 0.03 | loss of hydrogen sulfide |
| C[C@@H]1CCCC[C@]12CS2 | 2.33 ± 0.03 | -0.13 ± 0.03 |  |
| C=C1CCCC=C1C.S | 2.73 ± 0.03 | 0.72 ± 0.03 | loss of hydrogen sulfide |
| C=S.CC1=CCCCC1 | 3.34 ± 0.03 | 1.24 ± 0.03 |  |
| C=CCC(CS)C(=C)C | 3.89 ± 0.03 | 1.08 ± 0.03 |  |


# C=COCC.NC1(P)CC1

| product | barrier (eV) | reaction energy (eV) | kind |
|---|---|---|---|
| CCOCCNC1(P)CC1 | 3.33 ± 0.03 | -0.54 ± 0.03 | addition |


# NC1(CF)CO1.[O-]c1n[s+]oc1F

| product | barrier (eV) | reaction energy (eV) | kind |
|---|---|---|---|
| [NH2+]=C(CF)OCC1(F)OSN=C1[O-] | 1.09 ± 0.04 | -1.27 ± 0.04 |  |
| NC1(CF)OCN2SOC(F)=C2O1 | 2.09 ± 0.04 | -1.00 ± 0.04 |  |


# C=C1NN1CC.C=C1ONC1=C=S

| product | barrier (eV) | reaction energy (eV) | kind |
|---|---|---|---|
| CCN1CC2(CC1=N)ONC2=C=S | 1.16 ± 0.10 | -3.76 ± 0.04 |  |


# C#CCC#CNO

| product | barrier (eV) | reaction energy (eV) | kind |
|---|---|---|---|
| C=C1CC1=C=NO | 1.81 ± 0.02 | -0.30 ± 0.02 |  |
| C#CCC(O)=C=N | 2.05 ± 0.09 | -2.01 ± 0.02 | [1,3] shift of a group |
| C#C/C=C\[C]NO | 2.59 ± 0.02 | -0.04 ± 0.02 | [1,2] hydrogen shift |
| C#CC=C=C=N.O | 2.67 ± 0.02 | -1.19 ± 0.02 | loss of water |


# FC1CCCNC1

| product | barrier (eV) | reaction energy (eV) | kind |
|---|---|---|---|
| C1=CCNCC1.F | 2.76 ± 0.02 | 0.69 ± 0.02 | loss of hydrogen fluoride |
| C1=CNCCC1.F | 2.81 ± 0.02 | 0.45 ± 0.02 | loss of hydrogen fluoride |
| FCC1CCCN1 | 2.96 ± 0.02 | 0.26 ± 0.02 |  |
| C=CCC(F)CN | 3.27 ± 0.02 | 0.68 ± 0.02 |  |
| F[C-]1CCC[NH2+]C1 | 3.33 ± 0.02 | 3.23 ± 0.02 | hydrogen shift |
| C=NCC(F)CC | 3.84 ± 0.02 | 0.69 ± 0.02 |  |
| FCC1CCNC1 | 3.95 ± 0.02 | 0.31 ± 0.02 |  |
| CCCC(F)C=N | 4.08 ± 0.09 | 0.48 ± 0.02 |  |
| C=CCCN=C.F | 4.72 ± 0.02 | 1.41 ± 0.02 | loss of hydrogen fluoride |


# CC(C)(C)C(Br)CO

| product | barrier (eV) | reaction energy (eV) | kind |
|---|---|---|---|
| Br.CC(C)(C)/C=C/O | 2.27 ± 0.03 | 0.81 ± 0.03 | loss of hydrogen bromide |
| Br.CC(C)(C)/C=C\O | 2.37 ± 0.03 | 0.88 ± 0.03 | loss of hydrogen bromide |
| Br.CC(C)(C)CC=O | 2.46 ± 0.03 | 0.46 ± 0.03 | loss of hydrogen bromide |
| C=C(Br)C(C)(C)C.O | 3.19 ± 0.02 | 0.56 ± 0.02 | loss of water |
| C=O.CC(C)(C)CBr | 4.12 ± 0.02 | 0.85 ± 0.02 | loss of formaldehyde |
| CC(C)(C)C(C)(O)Br | 4.49 ± 0.02 | -0.22 ± 0.02 |  |
| C=C(C)C.OCCBr | 4.67 ± 0.02 | 1.04 ± 0.02 |  |


# C=CC(N)(O)OC(=O)Cl

| product | barrier (eV) | reaction energy (eV) | kind |
|---|---|---|---|
| C=CC(N)=O.O=C(O)Cl | 0.18 ± 0.03 | -0.18 ± 0.03 |  |
| C=CC(=N)O.O=C(O)Cl | 0.41 ± 0.03 | 0.27 ± 0.03 |  |
| N/C(O)=C\COC(=O)Cl | 0.74 ± 0.03 | -0.11 ± 0.03 | [3,3] sigmatropic shift |


# CC1=C(C(O)C(N)=O)[SiH2]1

| product | barrier (eV) | reaction energy (eV) | kind |
|---|---|---|---|
| CC(=C=CC(N)=O)[SiH2]O | 1.78 ± 0.03 | -1.88 ± 0.03 |  |
| CC1=C(C(O)C(=N)O)[SiH2]1 | 2.21 ± 0.03 | 0.71 ± 0.03 | [1,3] hydrogen shift |
| CC1=C(/C(O)=C(/N)O)[SiH2]1 | 2.84 ± 0.03 | 0.77 ± 0.03 | [1,3] hydrogen shift |
| CC1[SiH2]/C1=C/O.N=C=O | 2.95 ± 0.03 | 0.92 ± 0.03 | loss of isocyanic acid |
| CC1=C[SiH2]1.NC(=O)C=O | 3.91 ± 0.03 | 0.94 ± 0.03 |  |


# COC1(C=O)C(=N)CC1=C=O

| product | barrier (eV) | reaction energy (eV) | kind |
|---|---|---|---|
| COC1=COC(=O)C12CC2=N | 1.81 ± 0.03 | -0.42 ± 0.03 |  |
| C=O.N=C1CC(C=O)=C1C=O | 2.05 ± 0.03 | 0.32 ± 0.04 | loss of formaldehyde |
| CO/C(=C/O)C(=C=O)C=C=N | 2.35 ± 0.04 | 0.39 ± 0.03 |  |
| C=O.N=C1CC(=C=O)/C1=C\O | 2.41 ± 0.03 | 0.60 ± 0.03 | loss of formaldehyde |
| COC12COC(=O)C1=CC2=N | 2.85 ± 0.03 | -0.28 ± 0.03 |  |
| COC(C#N)(C=O)C(C)=C=O | 3.66 ± 0.03 | -0.77 ± 0.04 |  |
| C=C(C=O)C(C#N)(C=O)OC | 4.85 ± 0.09 | -0.78 ± 0.04 |  |


# COC(=N)C(C)CO

| product | barrier (eV) | reaction energy (eV) | kind |
|---|---|---|---|
| CO[C@@]1(N)OC[C@@H]1C | 2.25 ± 0.02 | 0.65 ± 0.02 |  |
| CO/C(N)=C(\C)CO | 2.76 ± 0.02 | 0.68 ± 0.02 |  |
| CC1COC1=N.CO | 2.97 ± 0.02 | 1.15 ± 0.02 | loss of methanol |
| C=C(C)C(=N)OC.O | 3.08 ± 0.02 | 0.51 ± 0.02 | loss of water |
| CO/C(N)=C(/C)CO | 3.19 ± 0.02 | 0.64 ± 0.02 | [1,3] hydrogen shift |
| C=O.CCC(=N)OC | 4.06 ± 0.02 | 0.86 ± 0.02 | loss of formaldehyde |
| CCCO.COC#N | 4.67 ± 0.03 | 1.32 ± 0.02 |  |


# CCC(=C=O)C(CC)N=C=O

| product | barrier (eV) | reaction energy (eV) | kind |
|---|---|---|---|
| CC/C(C=O)=C(/CC)N=C=O | 2.64 ± 0.03 | -0.33 ± 0.03 | [1,3] hydrogen shift |
| CCC1=NC(=O)C1(C=O)CC | 3.03 ± 0.03 | 0.47 ± 0.03 |  |
| CCC1=C(O)CCC1N=C=O | 3.15 ± 0.03 | -0.60 ± 0.03 |  |
| CC[C@@H]1NC(=O)[C@@H](C)C1=C=O | 3.80 ± 0.03 | -0.52 ± 0.03 |  |